Calculated reaction energies (gas phase, electronic energies; products apart; from a machine-learned potential, ±2 kJ/mol)

Start: C=CN/C(O)=C/C

| product | reaction energy (kJ/mol) | kind |
|---|---|---|
| C/C=[NH+]\C([O-])=C\C | 56 | [1,5] hydrogen shift |
| C=CN.CC=C=O | 70 |  |
| C/C=C(O)/N=C/C | -23 | [1,3] hydrogen shift |
| C=C/C(O)=[NH+]\[CH-]C | 131 | [1,6] hydrogen shift |